Substituent effects on [R]CC(O)C#N (loss of hydrogen), computed (gas phase, electronic energies; closed-shell steps only; lowest routes found; machine-learned potential, ±0.5 kcal/mol)

R = chloromethyl: N#CC(O)CCCl → N#CC(=O)CCCl.[H][H]

barrier, kcal/mol
CCC(O)C#N → CCC(=O)C#N.[H][H]: 95.9
CSCC(O)C#N → CSCC(=O)C#N.[H][H]: 97.3
CP(C)CC(O)C#N → CP(C)CC(=O)C#N.[H][H]: 97.5
CC(C)(C)CC(O)C#N → CC(C)(C)CC(=O)C#N.[H][H]: 97.5
N#CC(O)CCCl → N#CC(=O)CCCl.[H][H]: 101.5